Calculated reactions, lowest barriers found (electronic energies, gas phase; reactants and products apart; closed-shell steps only; machine-learned potential, ±3 kJ/mol)

reactant: C=COCON.PC(Cl)=C=CCl
product: CC(OCON)/C(=C\Cl)C(=P)Cl
barrier: 90 kJ/mol
reaction energy: -168 kJ/mol

reactant: C=COCON.PC(Cl)=C=CCl
product: CC(OCON)PC(Cl)=C=CCl
barrier: 155 kJ/mol
reaction energy: -103 kJ/mol

reactant: C=COCON.PC(Cl)=C=CCl
product: NOCOCCPC(Cl)=C=CCl
barrier: 207 kJ/mol
reaction energy: -114 kJ/mol

reactant: C=COCON.PC(Cl)=C=CCl
product: CC(OCON)C(Cl)=C=C(P)Cl
barrier: 222 kJ/mol
reaction energy: -119 kJ/mol

* * *

reactant: C/C=N/C[C@H](N)[C@@H](C)O
product: C[C@@H]1NC[C@@H]([C@@H](C)O)N1
barrier: 251 kJ/mol
reaction energy: -26 kJ/mol

reactant: C/C=N/C[C@H](N)[C@@H](C)O
product: C=CC(N)C/N=C/C.O
barrier: 303 kJ/mol
reaction energy: 78 kJ/mol

reactant: C/C=N/C[C@H](N)[C@@H](C)O
product: C/C=N/CCN.CC=O
barrier: 403 kJ/mol
reaction energy: 75 kJ/mol

reactant: C/C=N/C[C@H](N)[C@@H](C)O
product: C/C=N/C.CC(O)C=N
barrier: 431 kJ/mol
reaction energy: 88 kJ/mol